Partners for CN(C)CC(=O)Cl: lowest computed barriers found (gas phase, no zero-point energy; reactants and products apart; ±0.7 kcal/mol)

hydrazine: CN(C)CC([O-])(Cl)[NH2+]N, barrier 1 kcal/mol, ΔE 1 kcal/mol
phosphoric acid: CN(C)CC(O)(Cl)OP(=O)(O)O, barrier 12 kcal/mol, ΔE -4 kcal/mol
phosphine: CN(C)CC(=O)[PH3]Cl, barrier 18 kcal/mol, ΔE 6 kcal/mol
hydrogen fluoride: CN(C)CC(=O)F.Cl, barrier 23 kcal/mol, ΔE -2 kcal/mol
nitrone: CN(C)C=C=O.CN(O)CCl, barrier 30 kcal/mol, ΔE 17 kcal/mol
isoprene: CC(C)=CCC(C(=O)Cl)N(C)C, barrier 36 kcal/mol, ΔE -22 kcal/mol